Computed reactions and their energies (gas phase, no zero-point energy; reactants and products apart; from a machine-learned potential)

S[C@H]1CCN[C@H]1Cl

| product | reaction energy (kcal/mol) |
|---|---|
| Cl.SC1C=NCC1 | 14.0 ± 0.5 |
| Cl.S=C1CCNC1 | 19.1 ± 0.5 |
| N=CC(S)CCCl | 10.6 ± 0.5 |
| ClC1C=CCN1.S | 20.3 ± 0.5 |
| SC1(Cl)CCCN1 | 1.9 ± 0.5 |

CC1=C(CC=O)CCCO1

| product | reaction energy (kcal/mol) |
|---|---|
| C=C1OCCC[C@]12C[C@@H]2O | 21.9 ± 0.4 |
| C=C.C=C(CC=O)C(C)=O | 26.6 ± 0.4 |
| C[C@]12OCCC=C1C[C@H]2O | 20.1 ± 0.4 |
| CC12OCC=C1CCCO2 | 0.7 ± 0.4 |
| C=C1CCCOC1=C.C=O | 35.3 ± 0.4 |
| C=CCC(CC=O)C(C)=O | 1.7 ± 0.4 |
| C/C=C(\CC=O)CCC=O | 8.5 ± 0.4 |

C=C(Cl)C(C)CCCBr

| product | reaction energy (kcal/mol) |
|---|---|
| Br.C[C@H]1CC[C@H]2C[C@]21Cl | 9.9 ± 0.7 |
| C/C=C(/C)Cl.C=CCBr | 23.6 ± 0.6 |
| Br.C=CCC(C)C(=C)Cl | 22.6 ± 0.7 |
| C#CC(C)CCCBr.Cl | 31.5 ± 0.6 |
| C=C=C(C)CCCBr.Cl | 29.9 ± 0.6 |

NC(=O)B1NO1.SC#CCOCl

| product | reaction energy (kcal/mol) |
|---|---|
| NC(=[OH+])[B-]1(C(=C=S)COCl)NO1 | -40.7 ± 0.8 |
| NC(OC(=C=S)COCl)B1NO1 | -0.4 ± 0.8 |
| N=C(OC([C]S)COCl)B1NO1 | 24.7 ± 0.8 |